Computed activation energies (electronic energies, gas phase; relative to separate molecules; machine-learned potential)

# NN.O=CC(=O)O
  NNC(O)C(=O)O   Ea = 101 ± 2 kJ/mol  (addition)
  NNC(=O)C=O.O   Ea = 142 ± 2 kJ/mol

---

# CO[C@@]1(Cl)C[C@H]1Cl
  C=C(OC)C(Cl)Cl   Ea = 209 ± 9 kJ/mol
  COC1=CC1Cl.Cl   Ea = 238 ± 2 kJ/mol  (loss of hydrogen chloride)
  COC1=C(Cl)C1.Cl   Ea = 248 ± 2 kJ/mol  (loss of hydrogen chloride)
  COC1(Cl)C=C1.Cl   Ea = 336 ± 2 kJ/mol  (loss of hydrogen chloride)
  CCl.O=C1CC1Cl   Ea = 343 ± 2 kJ/mol  (loss of chloromethane)